Computed reactions, easiest found (gas phase, no zero-point energy; reactants and products apart; closed-shell steps only)

product, reaction energy, barrier (eV)

**FC#COC(F)S**
FC=S.O=C=CF	-0.98 ± 0.02	0.99 ± 0.02
F.FC#COC=S	0.27 ± 0.02	1.92 ± 0.02
FC=S.OC#CF	0.56 ± 0.02	2.02 ± 0.02

* * *

**CCO[C@]1(N=O)CC[C@@H]1C**
C=CCC/C(=N/O)OCC	-0.72 ± 0.03	1.63 ± 0.03
CC1CC/C1=N\O.CC=O	-0.29 ± 0.03	2.01 ± 0.03
CC1CC/C1=N/O.CC=O	-0.27 ± 0.03	2.02 ± 0.03
CCOC1=CCC1C.N=O	1.28 ± 0.03	2.20 ± 0.03
C=C.C[C@H]1CC[C@]1(O)N=O	0.61 ± 0.03	2.92 ± 0.03

* * *

**CC(C)/C=C/S**
CC(C)CC=S	-0.04 ± 0.02	2.30 ± 0.02

* * *

**CC(C)(S)C#CC(=O)CCN**
CC1(C)S/C1=C/C(=O)CCN	-0.79 ± 0.03	2.70 ± 0.03
CC(C)(S)C1=CC(=O)CCN1	-1.83 ± 0.03	3.52 ± 0.03
C#CC(=O)CCN.CC(C)=S	0.96 ± 0.03	3.77 ± 0.03
CC(C)(S)C1=C/C(=C/CN)O1	0.46 ± 0.03	5.01 ± 0.03

* * *

**C#CON1NN1.C=C=C(F)OC**
C#CC(F)(/C=C/ON1NN1)OC	-2.17 ± 0.04	1.25 ± 0.04

* * *

**C1=NCPC1.O/N=C1/CCO1**
O=N[C@]1([C@@H]2CPCN2)CCO1	0.10 ± 0.03	1.23 ± 0.03